[1,3] hydrogen shift: 10 computed examples (gas phase, electronic energies; closed-shell steps only)

barrier, reaction energy in kcal/mol
C=CC(C)=S → C=CC(=C)S: 58.9 ± 0.4, +4.9 ± 0.3
O=S([O-])COc1ccccc1 → [O-]/S(O)=C/Oc1ccccc1: 46.3 ± 0.8, +37.9 ± 0.8
C=C1C[C@H](C)C[C@@H](C)N1 → CC1=N[C@H](C)C[C@@H](C)C1: 62.6 ± 0.6, -5.4 ± 0.6
CP(C)CS(=O)[O-] → CP(C)/C=S(/[O-])O: 40.3 ± 0.5, +26.8 ± 0.5
CCCC(=S)CC(=O)O → CCC/C(S)=C/C(=O)O: 62.8 ± 0.7, -4.2 ± 0.6
CC(=S)CO → C=C(S)CO: 62.3 ± 0.4, +6.2 ± 0.3
S=C1CSC(=S)C1 → S=C1C=C(S)CS1: 54.6 ± 0.5, -6.2 ± 0.5
CC#CCC(=S)OC(F)(F)F → CC#C/C=C(/S)OC(F)(F)F: 56.5 ± 0.8, +6.7 ± 0.8
OC(=S)CCF → O=C(S)CCF: 29.5 ± 0.5, -2.2 ± 0.4
CC(=S)C(F)F → CC(S)=C(F)F: 70.2 ± 0.4, +6.9 ± 0.4